Calculated reactions (gas phase, electronic energies; ±2 kJ/mol)

C=C/C(C#[CH:1])=N/[NH2:2]>>C=CC(=C=[CH2:1])N=[NH:2]
broken N2-H3; formed C1-H3
activation energy 164 kJ/mol

N[C:1]1([OH:2])CCCC[O:3]1>>N[C:1](CCCC[OH:3])=[O:2]
broken C1-O3, O2-H4; formed O3-H4
activation energy 163 kJ/mol

C1CC[C:2]([NH2:1])([OH:3])OC1>>C1CC[C:2](=[NH:1])OC1.[OH2:3]
broken N1-H4, C2-O3; formed O3-H4
activation energy 208 kJ/mol

O[C:2]1([NH2:1])CCCC[O:3]1>>O[C:2](CCCC[OH:3])=[NH:1]
broken N1-H4, C2-O3; formed O3-H4
activation energy 226 kJ/mol

N[C:1]1(O)[CH2:2]CCC[O:3]1>>N/[C:1](O)=[CH:2]/CCC[OH:3]
broken C1-O3, C2-H4; formed O3-H4
activation energy 300 kJ/mol

CC=[C:1]=C(C)[CH:2](C)[CH2:3][CH3:4]>>C/C=[CH:1]/C(C)=[CH:2]\C.[CH2:3]=[CH2:4]
broken C2-C3, C4-H5; formed C1-H5
activation energy 221 kJ/mol

CC[CH:3]([C:2](C)=C=[CH:1]C)[CH3:4]>>CC[CH:3]=[CH2:4].C[CH2:1]C#[C:2]C
broken C2-C3, C4-H5; formed C1-H5
activation energy 247 kJ/mol

C[CH:1]=C=[C:2](C)[CH:3](C)[CH2:4]C>>C/[CH:3]=[CH:4]\C.C[CH2:1]C#[C:2]C
broken C2-C3, C4-H5; formed C1-H5
activation energy 248 kJ/mol

CC(C(C)[CH2:3]C)=[C:2]=[CH:1]C>>CC1=[CH:2][C@H:1](C)[C@@H:3](C)[C@H]1C
broken C3-H4; formed C1-C3, C2-H4
activation energy 433 kJ/mol

CC1=C(C)[NH:4]C[CH:1]1[C:2]#[N:3]>>CC1=[CH:1]C[N:4]=C1C.[C-:2]#[NH+:3]
broken C1-C2, N4-H5; formed N3-H5
activation energy 196 kJ/mol

CC1=[C:1](C)C(C#N)[CH2:2]N1>>CC1=[NH+][CH-:2][C@@H](C#N)[C@H:1]1C
broken C2-H3; formed C1-H3
activation energy 253 kJ/mol

CC1=C([CH3:1])NC[CH:2]1[C:3]#[N:4]>>CC1=[CH:2]CNC1=[CH2:1].[C-:3]#[NH+:4]
broken C1-H5, C2-C3; formed N4-H5
activation energy 285 kJ/mol

CC1=[C:1]([CH3:2])[CH:3](C#[N:4])CN1>>CC(NC[CH:3]=C=[NH:4])=[C:1]=[CH2:2]
broken C1-C3, C2-H5; formed N4-H5
activation energy 329 kJ/mol

C[C@@:1]1([Cl:2])O[C@@H:3]2N[N:4]12>>C[C:1]1=[N:4]N[CH:3]([Cl:2])O1
broken C1-Cl2, C3-N4; formed Cl2-C3
activation energy 105 kJ/mol

C[C@@:1]1(Cl)[O:2][C@@H:3]2N[N:4]12>>C/[C:1](Cl)=[N:4]/N[CH:3]=[O:2]
broken C1-O2, C3-N4
activation energy 114 kJ/mol

C[C@:1]1([Cl:2])N2[C@H:4]([O:3]1)[NH:5]2>>C[C:1](N1[CH:4]=[N:5]1)=[O:3].[ClH:2]
broken C1-Cl2, O3-C4, N5-H6; formed Cl2-H6
activation energy 149 kJ/mol

N1[C@H]2O[C@@:2]([CH3:1])([Cl:3])N12>>N1C2O[C:2](=[CH2:1])N12.[ClH:3]
broken C1-H4, C2-Cl3; formed Cl3-H4
activation energy 239 kJ/mol

CC(/N=C\[SH:2])=[CH:1]/C>>C/C(=N/C=[S:2])[CH2:1]C
broken S2-H3; formed C1-H3
activation energy 95 kJ/mol